Isomers by computed energy, kcal/mol (gas phase, electronic energies; best shapes found; machine-learned potential, ±0.7 kcal/mol)

C=C=C(Cl)c1cccnc1C < C#C/C(Cl)=C1\C=CC=NC1C < C#C/C(Cl)=C1\CC=CN=C1C < C#C[C@@]1(Cl)[C@H]2C(C)=NC=C[C@H]21 < C#C/C(Cl)=C1\[C@H]2CC=N[C@@]12C
0.0, 27.0, 30.7, 36.4, 52.1

---

C=C1C[C@H](S)[C@@](C)(Cl)C1 < C[C@@]12C[C@H](S)[C@@](Cl)(C1)C2 < C=C(Cl)C1CC(C)(C)S1 < C=C(C)C[C@H]1S[C@]1(C)Cl < C=C(C)CC(S)C(=C)Cl
0.0, 7.2, 12.8, 14.2, 18.7